Substituent effects on [R]CS(=O)(=O)Cl with acetate (substitution at sulfur), computed (electronic energies, gas phase; relative to the pair in contact; lowest routes found; ±0.8 kcal/mol)

R = isopropyl: CC(=O)[O-].CC(C)CS(=O)(=O)Cl → CC(=O)OS(=O)(=O)CC(C)C.[Cl-]

barrier, kcal/mol
CC(=O)[O-].O=S(=O)(Cl)Cc1ccncc1 → CC(=O)OS(=O)(=O)Cc1ccncc1.[Cl-]: 27.2
CC(=O)[O-].O=C(O)CS(=O)(=O)Cl → CC(=O)OS(=O)(=O)CC(=O)O.[Cl-]: 32.4
CC(=O)[O-].CN(C)CS(=O)(=O)Cl → CC(=O)OS(=O)(=O)CN(C)C.[Cl-]: 29.9
CC(=O)[O-].O=S(=O)(Cl)CC1CO1 → CC(=O)OS(=O)(=O)CC1CO1.[Cl-]: 13.3
CC(=O)[O-].O=S(=O)(Cl)Cc1cccs1 → CC(=O)OS(=O)(=O)Cc1cccs1.[Cl-]: 6.0
CC(=O)[O-].NCCS(=O)(=O)Cl → CC(=O)OS(=O)(=O)CCN.[Cl-]: 7.8
CC(=O)[O-].CS(=O)(=O)Cl → CC(=O)OS(C)(=O)=O.[Cl-]: 7.9
CC(=O)[O-].CC(C)CS(=O)(=O)Cl → CC(=O)OS(=O)(=O)CC(C)C.[Cl-]: 8.2
CC(=O)[O-].O=S(=O)(Cl)CCl → CC(=O)OS(=O)(=O)CCl.[Cl-]: 2.7
CC(=O)[O-].O=S(=O)(Cl)Cc1ccc(Cl)cc1 → CC(=O)OS(=O)(=O)Cc1ccc(Cl)cc1.[Cl-]: 7.0
CC(=O)[O-].O=S(=O)(Cl)CCCl → CC(=O)OS(=O)(=O)CCCl.[Cl-]: 13.8
CC(=O)[O-].CSCS(=O)(=O)Cl → CSCS(=O)(=O)OC(C)=O.[Cl-]: 8.0